Calculated relative energies of isomers, kcal/mol (gas phase, electronic energies; best shapes found; machine-learned potential, ±0.4 kcal/mol)

COC(=O)C/[O+]=C(\O)CN < COC(=O)CO/C(O)=C/[NH3+] < CO/C(O)=C\[O+]=C(/O)CN
0.0, 7.7, 28.5

---

C#C/C(N)=C\C < C=CC=C=CN < CCC=C=C=N < C=CCC#CN < CC1CC1=C=N < C=CC(=C)[C]N < CC1C=C1[C]N < C[C@H]1C2=C1[C@H]2N
0.0, 1.9, 6.4, 8.2, 9.6, 18.9, 48.6, 66.4